Computed reactions, easiest found (electronic energies, gas phase; from a machine-learned potential)

From C/C=C/C(C#CN)=C/S
- C/C=C/C(C=C=[NH2+])=C/[S-]: barrier 114 ± 3 kJ/mol, ΔE = +71 ± 3 kJ/mol  ([1,4] hydrogen shift)
- C/C=C/C(=C=CN)C=S: barrier 117 ± 3 kJ/mol, ΔE = +9 ± 3 kJ/mol  ([1,5] hydrogen shift)
- CC1C=C(C=S)C=C1N: barrier 230 ± 9 kJ/mol, ΔE = -149 ± 3 kJ/mol
- CC/C=C(/C#CN)C=S: barrier 268 ± 3 kJ/mol, ΔE = +18 ± 3 kJ/mol  ([1,5] hydrogen shift)
- C/C=C/C1=C(C=N)C1S: barrier 316 ± 3 kJ/mol, ΔE = +54 ± 3 kJ/mol